Easiest reactions found, calculated (gas phase, no zero-point energy; reactants and products apart; closed-shell steps only)

reactant: CC1=C(O)CCNC1C
product: C[C@@H]1NCCC(=O)[C@H]1C
barrier: 2.72 ± 0.03 eV
reaction energy: -0.46 ± 0.03 eV

reactant: CC1=C(O)CCNC1C
product: CCNC(C)C(C)=C=O
barrier: 3.95 ± 0.03 eV
reaction energy: 0.68 ± 0.03 eV


reactant: B/C=C(\O)Cl.C1=C2CN=C2C1
product: B[C@@H](C(=O)Cl)[C@]12CCC1=NC2
barrier: 0.38 ± 0.03 eV
reaction energy: -2.51 ± 0.03 eV

reactant: B/C=C(\O)Cl.C1=C2CN=C2C1
product: B[C@@H](C(=O)Cl)[C@H]1CC2=NC[C@@H]21
barrier: 0.53 ± 0.03 eV
reaction energy: -2.43 ± 0.03 eV


reactant: C=CC(N)(F)C(C)(C)CS
product: C=CC(=N)C(C)(C)CS.F
barrier: 1.76 ± 0.03 eV
reaction energy: 0.50 ± 0.03 eV

reactant: C=CC(N)(F)C(C)(C)CS
product: C=C=C(N)C(C)(C)CS.F
barrier: 2.08 ± 0.03 eV
reaction energy: 1.24 ± 0.03 eV

reactant: C=CC(N)(F)C(C)(C)CS
product: C[C@@H]1SCC(C)(C)[C@]1(N)F
barrier: 2.30 ± 0.09 eV
reaction energy: -1.04 ± 0.03 eV

reactant: C=CC(N)(F)C(C)(C)CS
product: C/C=C(/N)F.CC(C)=CS
barrier: 2.68 ± 0.03 eV
reaction energy: 0.91 ± 0.03 eV

reactant: C=CC(N)(F)C(C)(C)CS
product: C/C=C(\N)F.C=C(C)CS
barrier: 2.74 ± 0.03 eV
reaction energy: 1.01 ± 0.03 eV

reactant: C=CC(N)(F)C(C)(C)CS
product: C=[C-]C([NH3+])(F)C(C)(C)CS
barrier: 3.43 ± 0.03 eV
reaction energy: 3.29 ± 0.03 eV

reactant: C=CC(N)(F)C(C)(C)CS
product: CC(C)(CS)/C(F)=C\CN
barrier: 3.44 ± 0.03 eV
reaction energy: 0.43 ± 0.03 eV

reactant: C=CC(N)(F)C(C)(C)CS
product: C=CC(N)(F)C(C)C.C=S
barrier: 3.49 ± 0.03 eV
reaction energy: 1.09 ± 0.03 eV

reactant: C=CC(N)(F)C(C)(C)CS
product: C[C@@H]1[C@H](S)C(C)(C)[C@]1(N)F
barrier: 4.02 ± 0.03 eV
reaction energy: -0.15 ± 0.03 eV

reactant: C=CC(N)(F)C(C)(C)CS
product: C[C@@H]1C[C@](C)(CS)[C@]1(N)F
barrier: 4.26 ± 0.03 eV
reaction energy: -0.17 ± 0.03 eV

reactant: C=CC(N)(F)C(C)(C)CS
product: C=CC(=N)F.CC(C)CS
barrier: 4.54 ± 0.03 eV
reaction energy: 0.61 ± 0.03 eV


reactant: C=CCC1(C)CNSS1
product: C=CCC(C)(S)CN=S
barrier: 2.59 ± 0.03 eV
reaction energy: 1.47 ± 0.09 eV

reactant: C=CCC1(C)CNSS1
product: C=C1CNSS1.C=CC
barrier: 2.70 ± 0.03 eV
reaction energy: 1.05 ± 0.03 eV

reactant: C=CCC1(C)CNSS1
product: C[C@@H]1C[C@]2(C)CN1SS2
barrier: 2.87 ± 0.03 eV
reaction energy: -0.51 ± 0.03 eV

reactant: C=CCC1(C)CNSS1
product: C[C@@H]1C[C@@]2(C)CN1SS2
barrier: 3.03 ± 0.03 eV
reaction energy: -0.48 ± 0.03 eV

reactant: C=CCC1(C)CNSS1
product: CC12CCCN(C1)SS2
barrier: 3.60 ± 0.03 eV
reaction energy: -0.69 ± 0.03 eV


reactant: COC(C)(CCC=O)C(=O)O
product: C=O.CC(CCC=O)=C(O)O
barrier: 2.98 ± 0.02 eV
reaction energy: 1.57 ± 0.02 eV

reactant: COC(C)(CCC=O)C(=O)O
product: C=C(CCC=O)C(=O)O.CO
barrier: 3.03 ± 0.02 eV
reaction energy: 0.73 ± 0.02 eV

reactant: COC(C)(CCC=O)C(=O)O
product: COC(C)CCC=O.O=C=O
barrier: 3.51 ± 0.02 eV
reaction energy: -0.27 ± 0.02 eV

reactant: COC(C)(CCC=O)C(=O)O
product: CO/C(C)=C\CC=O.O=CO
barrier: 4.50 ± 0.09 eV
reaction energy: 1.13 ± 0.02 eV

reactant: COC(C)(CCC=O)C(=O)O
product: C=CC=O.COC(C)C(=O)O
barrier: 4.57 ± 0.02 eV
reaction energy: 1.05 ± 0.02 eV


reactant: ClC1=NSCC1.O=C1[C@@H](Br)[C@H]1F
product: O[C@]1(N2SCC=C2Cl)[C@H](F)[C@@H]1Br
barrier: 1.20 ± 0.04 eV
reaction energy: -0.78 ± 0.04 eV

reactant: ClC1=NSCC1.O=C1[C@@H](Br)[C@H]1F
product: FC1=C(O[C@@]2(Cl)CCSN2)[C@H]1Br
barrier: 1.45 ± 0.04 eV
reaction energy: 0.30 ± 0.04 eV